Calculated reaction energies (electronic energies, gas phase; reactants and products apart; closed-shell steps only)

From CC1CC(=O)C1=C=C=O
1. C=CCC(=O)C#CC=O; energy change +28 ± 2 kJ/mol
2. C=CCC(=O)C=C=C=O; energy change +10 ± 2 kJ/mol
3. C=C(C)C(=C=O)C=C=O; energy change -60 ± 2 kJ/mol
4. CC1C=C(O)C1=C=C=O; energy change +32 ± 2 kJ/mol

From F[C@H]1S[C@H]2P[C@@H]12.O=CCC#CO
1. O=CC[C@H]([C]O)[C@]12P[C@H]1[C@@H](F)S2; energy change -20 ± 4 kJ/mol

From N=CCCCC(F)=C=O
1. O=C1N=CCCCC1F; energy change -152 ± 3 kJ/mol
2. C=CCC=N.OC#CF; energy change +272 ± 3 kJ/mol
3. C#N.CCCC(F)=C=O; energy change +40 ± 3 kJ/mol

From C=C(C)OC(C)(OC)SC
1. C=C(C)O.C=C(OC)SC; energy change +65 ± 3 kJ/mol
2. C=C(C)SC.COC(C)=O; energy change -62 ± 3 kJ/mol
3. C=C(C)OC(=C)OC.CS; energy change +93 ± 3 kJ/mol
4. C=C(C)OC(=C)SC.CO; energy change +91 ± 3 kJ/mol
5. CCC(C)=O.CSC(C)=O; energy change -113 ± 3 kJ/mol
6. C=C(C)OC.CSC(C)=O; energy change -25 ± 3 kJ/mol
7. C#CC.COC(C)(O)SC; energy change +117 ± 3 kJ/mol
8. C=C(C)OC(CSC)OC; energy change -7 ± 3 kJ/mol

From C/C=N/[C@H](N)[C@@](C)(C=S)[SiH2]O
1. C/C(=C\SC(C)/N=C/N)[SiH2]O; energy change -25 ± 3 kJ/mol
2. C/C(=C\S)[SiH2]O.C/C=N/C=N; energy change +78 ± 3 kJ/mol
3. C/C=N/C(=N)C(C)(CS)[SiH2]O; energy change -22 ± 3 kJ/mol
4. C/C=[N+]1/[C@H](N)[C@@](C)(C[S-])[Si@H]1O; energy change +66 ± 3 kJ/mol
5. CC/N=C\N.CC1=CS[SiH]1O; energy change -32 ± 3 kJ/mol
6. C=CN[C@H](N)[C@@](C)(C=S)[SiH2]O; energy change +30 ± 3 kJ/mol

From CCC[C@]1(C)CO[C@@H]1S
1. CCCC(C)(C=S)CO; energy change -32 ± 3 kJ/mol
2. CCCC(C)COC=S; energy change -54 ± 3 kJ/mol